[R]COS(=O)(=O)O: calculated barriers against R (gas phase, electronic energies; lowest routes found; ±0.6 kcal/mol)

R = difluoromethyl: O=S(=O)(O)OCC(F)F → O=S(=O)=O.OCC(F)F

barrier, kcal/mol
O=S(=O)(O)OCCCl → O=S(=O)=O.OCCCl: 37
C#CCOS(=O)(=O)O → C#CCO.O=S(=O)=O: 38
O=S(=O)(O)OCCl → O=S(=O)=O.OCCl: 38
O=S(=O)(O)OCS → O=S(=O)=O.OCS: 38
O=S(=O)(O)OCC(F)F → O=S(=O)=O.OCC(F)F: 38
O=S(=O)(O)OCC(F)(F)F → O=S(=O)=O.OCC(F)(F)F: 38
N#CCOS(=O)(=O)O → N#CCO.O=S(=O)=O: 39
O=S(=O)(O)OCc1ccco1 → O=S(=O)=O.OCc1ccco1: 39
C#CCCOS(=O)(=O)O → C#CCCO.O=S(=O)=O: 39
O=S(=O)(O)OCF → O=S(=O)=O.OCF: 39
O=S(=O)(O)OCBr → O=S(=O)=O.OCBr: 39
N#CCCOS(=O)(=O)O → N#CCCO.O=S(=O)=O: 39
O=S(=O)(O)OCO → O=S(=O)=O.OCO: 40
O=CCOS(=O)(=O)O → O=CCO.O=S(=O)=O: 40
O=S(=O)(O)OCOC(F)(F)F → O=S(=O)=O.OCOC(F)(F)F: 40
O=S(=O)(O)OCC1CO1 → O=S(=O)=O.OCC1CO1: 40
O=C(O)COS(=O)(=O)O → O=C(O)CO.O=S(=O)=O: 40
O=S(=O)(O)OCCF → O=S(=O)=O.OCCF: 41
CC(=O)OCOS(=O)(=O)O → CC(=O)OCO.O=S(=O)=O: 41
O=C(O)CCOS(=O)(=O)O → O=C(O)CCO.O=S(=O)=O: 43
CS(=O)(=O)COS(=O)(=O)O → CS(=O)(=O)CO.O=S(=O)=O: 44